[R]C(N)(O)CCF (loss of ammonia): calculated barriers against R (gas phase, no zero-point energy; products apart; lowest routes found; ±3 kJ/mol)

R = difluoromethyl: NC(O)(CCF)C(F)F → N.O=C(CCF)C(F)F

| R | barrier (kJ/mol) | reaction energy (kJ/mol) |
|---|---|---|
| difluoromethyl | 179 | 61 |
| oxiranyl | 170 | 45 |
| 2-thienyl | 157 | 27 |
| chloro | 163 | 28 |
| H | 163 | 49 |
| chloromethyl | 168 | 45 |
| aminomethyl | 154 | 42 |
| methylsulfonyl | 139 | 55 |